Addition, calculated (electronic energies, gas phase; relative to separate molecules; closed-shell steps only; machine-learned potential)

(barrier, reaction energy; kJ/mol)
- C#CCC(C)Br.CBC → C=C(CC(C)Br)B(C)C: 25 ± 3, -201 ± 3
- CC1=NOC1O.COC1=CSC1 → COC1=CS[C@H]1N1O[C@H](O)[C@H]1C: 150 ± 4, -62 ± 4
- C=CCC(C)Br.NO → C[C@@H](Br)C[C@@H](C)ON: 225 ± 2, -79 ± 2
- C=C/C=C/OC.O=CCCBr → COC/C=C\CC(C=O)CBr: 204 ± 9, -57 ± 3
- C=[N+](C)[O-].C[C@H](Br)[C@@H]1CO1 → C[C@H](Br)[C@H]1O[C@H]1CN(C)O: 192 ± 3, -85 ± 3
- BC.CC(Br)c1ccco1 → CB[C@H]1C=C[C@H]([C@@H](C)Br)O1: 103 ± 3, -55 ± 3